[4+2] cycloaddition: 15 computed examples (gas phase, no zero-point energy; relative to separate molecules; from a machine-learned potential)

(barrier, reaction energy; kJ/mol)
C=CC=C.CS(=O)(=O)c1ccco1 | C=C[C@H]1C[C@@H]2C=C[C@@]1(S(C)(=O)=O)O2 | 100 ± 4 | -51 ± 4
C1=CCC=C1.Clc1ccc(-c2ccco2)cc1 | ClC1=C[C@H]2C(c3ccco3)=C[C@@H]1[C@H]1C=CC[C@H]12 | 122 ± 5 | 0 ± 5
C=CC=C.O=Cc1cccs1 | C=C[C@H]1C[C@]2(C=O)C=C[C@H]1S2 | 142 ± 3 | -1 ± 3
COCc1ccco1.c1ccncc1 | COC[C@]12C=C[C@H](O1)[C@@H]1C=CN=C[C@@H]12 | 169 ± 4 | 75 ± 4
CC(=O)CC=O.c1cc[nH]c1 | C[C@]1(CC=O)O[C@H]2C=C[C@@H]1N2 | 125 ± 3 | 59 ± 3
O=CF.c1ccncc1 | F[C@H]1O[C@H]2C=C[C@@H]1C=N2 | 177 ± 3 | 93 ± 3
C#N.Fc1ccc(-c2ccco2)cc1 | FC1=C[C@H]2C=N[C@H]3C=COC3=C2C=C1 | 193 ± 4 | 95 ± 4
C=CC(=C)C.Clc1ccco1 | C=C(C)[C@H]1C[C@]2(Cl)C=C[C@H]1O2 | 96 ± 3 | -58 ± 3
Nc1ccccc1.O=CCl | NC1=C[C@H]2C=C[C@@H]1O[C@H]2Cl | 186 ± 3 | 106 ± 3
O=C[SiH3].c1ccoc1 | [SiH3][C@H]1O[C@@H]2C=C[C@H]1O2 | 79 ± 2 | -12 ± 2
Clc1ccc(-c2ccco2)cc1.c1cc[nH]c1 | ClC1=CC=C(c2ccco2)[C@H]2[C@@H]1[C@@H]1C=C[C@H]2N1 | 163 ± 5 | 103 ± 5
C#N.O=Cc1ccccc1 | O=C[C@@]12C=C[C@@H](C=C1)C=N2 | 199 ± 3 | 114 ± 3
C1=CCC=C1.c1coc(-c2ccco2)c1 | C1=C[C@H]2[C@H]3C=C[C@](c4ccco4)(O3)[C@H]2C1 | 99 ± 3 | -31 ± 3
C#N.O=Cc1ccco1 | O=C[C@]12C=C[C@H](C=N1)O2 | 152 ± 3 | 84 ± 3
C=C/C=C/OC.COCC=O | COC[C@H]1OCC=C[C@H]1OC | 122 ± 2 | -83 ± 2